Calculated reactions, lowest barriers found (electronic energies, gas phase; relative to the pair in contact; products in contact)

From COC(=O)/C=C/C1CO1.[F-]

| product | barrier (kcal/mol) | reaction energy (kcal/mol) |
|---|---|---|
| CO/C([O-])=C\[C@@H](F)[C@@H]1CO1 | 7 ± 1 | +1 ± 1 |
| COC(=O)/C=C/C(F)C[O-] | 13 ± 1 | -6 ± 1 |
| C=C([O-])/C=C/C(=O)OC.F | 28 ± 2 | -35 ± 1 |